Loss of hydrogen fluoride: 6 computed examples (gas phase, electronic energies; closed-shell steps only; ±0.6 kcal/mol)

(barrier; kcal/mol)
C/C(CCF)=C(\F)CON>>CC(=C=CON)CCF.F  75.0
CC(O)(/C=C/F)CO>>C#CC(C)(O)CO.F  76.9
CC(C)C(C)(F)CN(C)N>>C/C(=C/N(C)N)C(C)C.F  58.1
CC1=NCC(F)(Cl)CC1>>CC1=NCC(Cl)=CC1.F  66.9
C=C=CC(C)(F)F>>C=C=CC(=C)F.F  64.0
C=C(C)[C@H](C)[C@H](O)CF>>C=C(C)C(C)C(=C)O.F  64.7